Lowest calculated barriers found (electronic energies, gas phase; reactants and products apart; closed-shell steps only; machine-learned potential, ±0.03 eV)

product, barrier, reaction energy (eV)

From NOCC=C=S.OCC(F)CCl
NOCCC(=S)OCC(F)CCl	2.12	-1.50  (addition)
NOC/C=C/SOCC(F)CCl	2.50	-0.29  (addition)
From C=C(/C=C(\N)O[SiH2]C)CC
CC/C(C)=C/C(=N)O[SiH2]C	1.18	-0.41  ([1,5] hydrogen shift)
CCC1=CC(N)(O[SiH2]C)C1	2.14	0.51  (ring closure (ring of 4))
CC/C(C)=C\C(=N)O[SiH2]C	2.48	-0.30  ([1,5] hydrogen shift)
C=C(C=C=N)CC.C[SiH2]O	2.69	1.02